[SiH3]Cl with 16 partners: lowest calculated barriers found (gas phase, no zero-point energy; relative to separate molecules; products apart, ions in contact; closed-shell steps only)

| partner | products | barrier (kcal/mol) | reaction energy (kcal/mol) |
|---|---|---|---|
| phosphoric acid | O[P+](O)(O)O[SiH3].[Cl-] | 6.3 ± 0.5 | -7.8 ± 0.5 |
| nitrone | CN(C)O[SiH2]Cl | 7.5 ± 0.4 | -54.0 ± 0.4 |
| performic acid | O=CO.O[SiH2]Cl | 18.0 ± 0.4 | -103.7 ± 0.4 |
| methyl azide | CN(N=N)[SiH2]Cl | 20.9 ± 0.4 | -35.6 ± 0.4 |
| formic acid | OC(Cl)O[SiH3] | 26.6 ± 0.3 | 5.7 ± 0.3 |
| nitric acid | Cl.O=[N+]([O-])O[SiH3] | 26.7 ± 0.4 | 3.3 ± 0.4 |
| 1,3-butadiene | C/C=C\C[SiH2]Cl | 28.8 ± 0.4 | -32.0 ± 0.4 |
| 1-methoxybutadiene | COC/C=C\C[SiH2]Cl | 29.1 ± 0.6 | -26.9 ± 0.6 |
| 2-methoxybutadiene | C/C=C(\C[SiH2]Cl)OC | 29.4 ± 0.6 | -31.9 ± 0.6 |
| ethanol | CCO[SiH2]Cl.[H][H] | 32.7 ± 0.3 | -22.3 ± 0.3 |
| methanol | CO[SiH2]Cl.[H][H] | 33.0 ± 0.3 | -22.0 ± 0.3 |
| imidazole | Cl.[SiH3]n1ccnc1 | 35.3 ± 0.5 | 11.0 ± 0.5 |
| furan | Cl[SiH2]C1C=CCO1 | 35.3 ± 0.5 | -7.9 ± 0.5 |
| aniline | Cl[SiH2]Nc1ccccc1.[H][H] | 36.9 ± 0.6 | -11.8 ± 0.6 |
| hydrogen cyanide | [SiH3]/N=C\Cl | 42.6 ± 0.3 | 7.3 ± 0.3 |
| trimethylphosphine | CP(C)C[SiH3].Cl | 64.5 ± 0.4 | 22.4 ± 0.4 |